Computed reactant, transition state and product (gas phase, electronic energies; machine-learned potential, ±0.03 eV)

BO/N=C(\C)C(=O)SCC → CCSC(=O)/C(C)=[N+]1\[BH2-]O1 (ring closure (ring of 3))

20
reactant, positions in Å
B -3.52 2.74 0.05
O -2.26 2.40 0.46
N -1.79 1.19 -0.09
C -0.62 0.93 0.35
C 0.15 1.78 1.32
C -0.07 -0.37 -0.17
O -0.47 -0.91 -1.17
S 1.20 -1.06 0.86
C 1.49 -2.59 -0.06
C 2.37 -2.38 -1.28
H -3.91 3.76 0.51
H -4.12 2.05 -0.69
H 0.02 2.83 1.07
H -0.23 1.63 2.33
H 1.21 1.53 1.30
H 0.52 -2.99 -0.33
H 1.96 -3.25 0.66
H 1.88 -1.72 -1.99
H 3.33 -1.95 -1.00
H 2.55 -3.33 -1.77

20
transition state, 0.70 eV above the reactant
B -3.37 2.45 -0.16
O -2.29 2.43 0.76
N -1.79 1.28 0.14
C -0.64 0.92 0.60
C 0.06 1.64 1.70
C -0.11 -0.32 -0.06
O -0.55 -0.77 -1.09
S 1.23 -1.07 0.83
C 1.52 -2.48 -0.26
C 2.35 -2.11 -1.48
H -3.38 3.32 -0.98
H -4.26 1.67 -0.03
H -0.02 2.71 1.53
H -0.40 1.42 2.66
H 1.11 1.36 1.74
H 0.54 -2.86 -0.55
H 2.02 -3.22 0.36
H 1.84 -1.36 -2.08
H 3.32 -1.72 -1.18
H 2.51 -2.99 -2.10

20
product, 0.34 eV relative to the reactant
B -2.68 2.23 -0.66
O -2.09 2.85 0.62
N -1.56 1.68 0.22
C -0.62 1.04 0.79
C 0.03 1.55 2.04
C -0.23 -0.24 0.12
O -0.82 -0.69 -0.84
S 1.17 -1.02 0.86
C 1.31 -2.44 -0.25
C 2.00 -2.09 -1.57
H -2.32 2.72 -1.68
H -3.74 1.70 -0.54
H -0.39 2.53 2.28
H -0.15 0.87 2.86
H 1.10 1.63 1.90
H 0.30 -2.81 -0.42
H 1.87 -3.18 0.32
H 1.42 -1.35 -2.11
H 3.00 -1.70 -1.39
H 2.08 -2.99 -2.18

Bond lengths, start to saddle to product (Å; atoms in order): B1–N3 2.32, 1.99, 1.53